Calculated barriers (gas phase, no zero-point energy; relative to separate molecules)

product, barrier (kJ/mol)

F[C@]1([SiH3])C2=C(Cl)[C@H]21
FC1=C([SiH3])C(Cl)=C1	147 ± 2

* * *

SCOCc1ccncc1
C=S.OCc1ccncc1	178 ± 3
C1=CC2(CC=N1)COCS2	243 ± 3
C=C1C=CN=CC1.O=CS	265 ± 3
C1=C[C@H]2COCS[C@@H]2C=N1	309 ± 9
SCOCc1c[c-][nH+]cc1	378 ± 3
SCOCC1=C=CN=CC1	479 ± 3

* * *

COC[SiH3].N
COC[SiH2]N.[H][H]	184 ± 1
COC.N[SiH3]	200 ± 1